Computed reactions and their energies (gas phase, no zero-point energy; relative to separate molecules; closed-shell steps only; from a machine-learned potential, ±0.7 kcal/mol)

reactant: C1=CSCN=[N:2]C=1[SH:1]
product: C1=CSCN=[NH+:2]C=1[S-:1]
bonds: broken S1–H3; formed N2–H3
reaction energy: 11.5 kcal/mol

reactant: SC1=C=[CH:1][S:2]C[N:3]=N1
product: S/C(C#[CH:1])=N/[N:3]1C[S:2]1
bonds: broken C1–S2; formed S2–N3
reaction energy: 9.4 kcal/mol

reactant: SC1=[C:1]=CSC[N:2]=N1
product: SC1=N[N:2]2CSC=[C:1]12
bonds: formed C1–N2
reaction energy: -15.4 kcal/mol

reactant: SC1=C=[CH:1]SC[N:2]=N1
product: SC1=N[NH:2]CS[C:1]#C1
bonds: broken C1–H3; formed N2–H3
reaction energy: 0.5 kcal/mol


reactant: CC1N(O)[C:1]1=[NH:2].O[C:4](=C=[NH:3])CS
product: C[C@H]1N(O)[C@:1]1([NH2:2])[C@@:4](O)(C#[N:3])CS
bonds: broken N3–H5; formed C1–C4, N2–H5
reaction energy: -62.6 kcal/mol


reactant: ClOC/[CH:2]=N/[NH2:1].N1=NC12[CH:3]=[CH:4]2
product: ClOC[C@@H:2](N=[NH:1])[C@H:4]1C2(N=N2)[CH2:3]1
bonds: broken N1–H5; formed C2–C4, H5–C3
reaction energy: -46.1 kcal/mol

reactant: C1=CC12[N:3]=[N:4]2.N/[N:1]=C/[CH2:2]OCl
product: N[N:1](/C=[CH:2]/OCl)[N:3]1C2(C=C2)[NH:4]1
bonds: broken C2–H5; formed N1–N3, H5–N4
reaction energy: 2.3 kcal/mol


reactant: N#COC1C[NH:1]1.O=NC1C=[CH:2][O:3]1
product: N#CO[C@H]1C[N:1]1/[CH:2]=C\[C@@H](N=O)[OH:3]
bonds: broken N1–H4, C2–O3; formed N1–C2, H4–O3
reaction energy: -40.4 kcal/mol